Lowest calculated barriers found (gas phase, electronic energies; relative to separate molecules; from a machine-learned potential, ±0.9 kcal/mol)

reactant: BC=C=CC=C.Cc1coc(O)c1
product: B/C=C(\CC=C)C1C(=O)OC=C1C
reaction energy: -41.5 kcal/mol
barrier: 20.2 kcal/mol

reactant: BC=C=CC=C.Cc1coc(O)c1
product: B/C=C1\C=CC[C@@H]2C(C)=CO[C@]12O
reaction energy: -43.2 kcal/mol
barrier: 23.5 kcal/mol

reactant: BC=C=CC=C.Cc1coc(O)c1
product: BC=C=CCCC1OC(O)=CC1=C
reaction energy: -15.2 kcal/mol
barrier: 32.4 kcal/mol

reactant: BC=C=CC=C.Cc1coc(O)c1
product: C=CC#C[C@@H]1[BH2-][OH+][C@]12CC(C)=CO2
reaction energy: -10.4 kcal/mol
barrier: 41.7 kcal/mol